Isomers by computed energy, kcal/mol (gas phase, no zero-point energy; best shapes found; ±0.6 kcal/mol)

isomer,energy
N#COCCCC(=N)F,0
C=CCC(=N)C(=O)NF,39
N=C1CCCO/C1=N/F,42
C=CCC(=N)/C(O)=N\F,46

---

isomer,energy
CCS/C=C(\C)C(=S)N(C)C,0
CCS/C(=C(\C)C=S)N(C)C,12
C=[N+](C)/C([S-])=C(/C)CSCC,31
CCSC1C/C1=C(\S)N(C)C,36

---

isomer,energy
CO[C@]1(N)CO[C@](C)(F)S1,0
COC(=N)COC(C)(F)S,6
COC(=N)SC(C)(F)OC,11
C=C(F)OCC(N)(S)OC,26

---

isomer,energy
C=C(C#C/C=C\NC)CC,0
C#CC(CN=C)C(=C)CC,12
C=C(CC)C1=C=CCNC1,13

---

isomer,energy
C=C(C#CC)C(=O)C[SiH3],0
CC#CC1=C(C[SiH3])OC1,24
CC#CC(=C=C[SiH3])CO,28
CC#C[C@]12CO[C@H]1[C@H]2[SiH3],41
CC=C=C1COC12C[SiH2]2,46

---

isomer,energy
NC/C=N\C(N)=S,0
N/C=C/N=C(\N)S,7
N=C(S)/N=C\CN,13
N=C(S)NC1CN1,22
N=C([S-])/[NH+]=C\CN,23